Calculated relative energies of isomers, kJ/mol (gas phase, no zero-point energy; best shapes found; from a machine-learned potential)

OC/C=C\c1sccc1S  0
SC1=CCSC12C=CCO2  28 ± 3
SC/C=C(/S)c1ccco1  29 ± 3
S=C1CCSC12C=CCO2  32 ± 3
O=CC/C=C1/SCC=C1S  35 ± 3
C=CCOc1sccc1S  54 ± 3
S=C1[C@H]2CS[C@@]13OCC[C@@H]23  114 ± 3
S=C=CCSC1=CCCO1  118 ± 3

C[C@H]1N[C@H]2[C@@H](C)N[C@H]2S1  0
C/C=N/[C@H]1[C@@H](C)N[C@H]1S  48 ± 3
C[C@H]1N=C[C@H]1N[C@H](C)S  71 ± 3

C[C@H](N)O[C@H](C)F  0
CC(F)OCCN  29 ± 2
CC(F)O[CH-]C[NH3+]  288 ± 2

C=C1OC(C)CC1=O  0
C=C1CC(=O)C(C)O1  9 ± 1
C=C1OC(C)=CC1O  47 ± 1
C=C1O[C@H](C)[C@H]2O[C@@H]12  110 ± 1
C=C[C@H]1O[C@H]1C(C)=O  118 ± 1
C=C[C@H]1O[C@H]1C(=C)O  151 ± 1
C[C@H]1OC2=C[C@@H]1OC2  384 ± 8